Calculated barriers (gas phase, no zero-point energy; closed-shell steps only; machine-learned potential)

From CS[C@@H](C)CO[C@@H](C)O
→ CC=O.CSC(C)CO: Ea = 46.5 ± 0.6 kcal/mol
→ C.CSC(C)COC=O: Ea = 85.3 ± 0.6 kcal/mol
→ CC(=O)O.CSC(C)C: Ea = 89.5 ± 2.1 kcal/mol
→ CSCCCOC(C)O: Ea = 98.5 ± 0.7 kcal/mol

* * *

From CNC1(C)C=CN=C1N
→ CNC1(N)N=CC=C1C: Ea = 41.7 ± 0.7 kcal/mol
→ CNC1=CC=NC1(C)N: Ea = 43.6 ± 0.6 kcal/mol
→ CN/C(C)=C\C=N\[C]N: Ea = 50.0 ± 0.6 kcal/mol
→ CNC1C=NC(N)=C1C: Ea = 69.5 ± 0.6 kcal/mol
→ CN[C@@]12C[C@@H]1C=N[C@H]2N: Ea = 84.9 ± 0.7 kcal/mol
→ CNC1(C)CC=NC1=N: Ea = 91.0 ± 0.7 kcal/mol
→ CNC(C)/C=C\N=C=N: Ea = 96.6 ± 0.6 kcal/mol

* * *

From CC(=O)C/C(C)=[NH+]\C(C)(C)C
→ C.CC(=O)CC(C)=[N+]=C(C)C: Ea = 82.5 ± 0.8 kcal/mol